Lowest calculated barriers found (gas phase, electronic energies; products apart; closed-shell steps only; from a machine-learned potential, ±0.5 kcal/mol)

reaction, reaction energy, barrier (kcal/mol)
NC1(O)BNOC1>>N.O=C1BNOC1  +9.3  43.3
NC1(O)BNOC1>>B=N.N=C(O)CO  -15.3  45.2
NC1(O)BNOC1>>N=C1BNOC1.O  +10.3  52.1
NC1(O)BNOC1>>CONBC(N)=O  -10.3  64.6
NC1(O)BNOC1>>N.OC1=CONB1  +3.6  71.8
CC1(O)C=NCC1>>CC1=CN=CC1.O  +9.4  67.0
CC1(O)C=NCC1>>C=C1C=NCC1.O  +12.1  67.5
CC1(O)C=NCC1>>C.OC1=CN=CC1  +18.3  76.2
CC1(O)C=NCC1>>[C-]#[N+]CCC(C)O  +16.4  77.6
CC1(O)C=NCC1>>CC/N=C\C(C)=O  +10.4  85.3
CC1(O)C=NCC1>>C=NCCC(C)=O  +7.2  87.5
C=C[C@@]1(N)C[Si@@H](O)O[C@H]1O>>C/C=C(\N)C[SiH](O)OC=O  -13.5  40.2
C=C[C@@]1(N)C[Si@@H](O)O[C@H]1O>>C/C=C(/N)C[SiH](O)OC=O  -11.9  41.0
C=C[C@@]1(N)C[Si@@H](O)O[C@H]1O>>C=CC(N)(C=O)C[SiH](O)O  +1.4  46.8
C=C[C@@]1(N)C[Si@@H](O)O[C@H]1O>>C[C@@H]1O[Si@@H]2C[C@@]1(N)[C@H](O)O2  +1.7  62.0
C=C[C@@]1(N)C[Si@@H](O)O[C@H]1O>>C=C[C@](C)(N)[C@H](O)O[SiH]=O  +29.2  67.5
C=C[C@@]1(N)C[Si@@H](O)O[C@H]1O>>N[C@@]12CCO[C@@H]1O[Si@H](O)C2  -8.5  79.0
C=C[C@@]1(N)C[Si@@H](O)O[C@H]1O>>C=C[C@@H](N)C[Si@@H](O)OC=O  -4.2  84.4
C=C[C@@]1(N)C[Si@@H](O)O[C@H]1O>>C=CC(=N)[C@H](O)O[Si@@H](C)O  +6.9  97.5
COC(=N)CN>>CNC(=O)CN  -17.6  58.6
COC(=N)CN>>COC1(N)CN1  +25.0  64.0
COC(=N)CN>>CO.N#CCN  +14.9  67.9
COC(=N)CN>>CO/C(N)=C\N  +14.3  72.6
COC(=N)CN>>NCC1(N)CO1  +15.1  74.7
COC(=N)CN>>CO.N=C1CN1  +50.5  85.9
COC(=N)CN>>CN.COC#N  +30.7  112.7
COC(=N)CN>>COCC(=N)N  +2.9  118.4